[R]CC(=O)OC(C)=O with hydrogen chloride (addition): computed barriers against R (gas phase, electronic energies; relative to separate molecules; lowest routes found; ±0.8 kcal/mol)

R = 4-methoxyphenyl: COc1ccc(CC(=O)OC(C)=O)cc1.Cl → COc1ccc(CC(O)(Cl)OC(C)=O)cc1

R,barrier / kcal/mol,reaction energy / kcal/mol
difluoromethyl,27,-6
2-hydroxyethyl,27,-5
methylsulfonyl,36,-5
formyl,28,-4
4-methoxyphenyl,29,-6
acetyl,32,-4
methoxy,25,-5
mercapto,27,-6
benzyl,24,-7
2-thienyl,21,-7